Easiest reactions found, calculated (gas phase, no zero-point energy; reactants and products apart; closed-shell steps only; from a machine-learned potential)

reaction, barrier, reaction energy (kcal/mol)
C=CC(=O)C(=C)C(N)S >> C=CC(=O)C(=C)C([NH3+])[S-]  30 ± 1  15 ± 1
C=CC(=O)C(=C)C(N)S >> C=CCC(=C=O)C(N)S  68 ± 2  7 ± 1
C=CC(=O)C(=C)C(N)S >> C=C=C(O)C(=C)C(N)S  72 ± 1  26 ± 1
CC(=O)[C@@H]1C[C@@]12O[C@@H]2N >> CC1=CCC(=O)C(N)O1  12 ± 1  -38 ± 1
CC(=O)[C@@H]1C[C@@]12O[C@@H]2N >> CC(=O)[C@@H]1C[C@]1(O)C=N  55 ± 1  -23 ± 1
CC(=O)[C@@H]1C[C@@]12O[C@@H]2N >> CC(=O)[C@@H]1C[C@@]1(N)C=O  62 ± 1  -28 ± 1
CC(=O)[C@@H]1C[C@@]12O[C@@H]2N >> CC(=O)C1=C(C(N)O)C1  77 ± 1  8 ± 1
CC(=O)[C@@H]1C[C@@]12O[C@@H]2N >> CC(=O)[C@@H]1C=C1[C@@H](N)O  79 ± 1  4 ± 1
CC1=CSNO1.CN(C)/N=C\N >> C=C1CSNO1.C[NH+](C)/N=C\[NH-]  40 ± 1  20 ± 1
C[C@@]12C[C@@](Br)(O1)C(=O)[C@H]2P >> C=C(C)C(P)C(=O)C(=O)Br  35 ± 1  -12 ± 1
C[C@@]12C[C@@](Br)(O1)C(=O)[C@H]2P >> CC1=CC(=O)C(Br)(OP)C1  49 ± 2  -27 ± 1
C[C@@]12C[C@@](Br)(O1)C(=O)[C@H]2P >> C[C@@]12C[C@@](Br)(O1)[C@@]1(O)P[C@H]12  56 ± 2  12 ± 1
C[C@@]12C[C@@](Br)(O1)C(=O)[C@H]2P >> C[C@@]1(C=P)C[C@](Br)(C=O)O1  56 ± 1  8 ± 1
C[C@@]12S[C@@H]1CC=C2C#N >> CC1=C(C#N)C=CC1S  43 ± 1  -1 ± 1
C[C@@]12S[C@@H]1CC=C2C#N >> C=C1C(C#N)=CCC1S  49 ± 2  3 ± 1
C[C@@]12S[C@@H]1CC=C2C#N >> C=C/C(C#N)=C(/C)C=S  54 ± 2  16 ± 1
C[C@@]12S[C@@H]1CC=C2C#N >> CC1=C(C#N)CC=CS1  66 ± 1  -3 ± 1
C=C(NP)P([SiH3])CCC >> CCC/P=C(/C[SiH3])NP  42 ± 1  3 ± 1
C=C(NP)P([SiH3])CCC >> CCCP([SiH3])C(=N)CP  44 ± 1  2 ± 1
C=C(NP)P([SiH3])CCC >> C=C([N-]P)[PH+]([SiH3])CCC  58 ± 1  41 ± 1
C=C(NP)P([SiH3])CCC >> CCCP([SiH3])/C(C)=N\P  62 ± 1  -1 ± 1
C=C(NP)P([SiH3])CCC >> CCCP1[SiH2]CC1NP  66 ± 1  -4 ± 1
C=C(NP)P([SiH3])CCC >> CCCP[SiH2]C[C]NP  77 ± 1  30 ± 1
C=C(NP)P([SiH3])CCC >> [CH-]=C([NH2+]P)P([SiH3])CCC  78 ± 1  71 ± 1
C=C[C@@]1(N)C(C)=N[C@@]1(C)N >> C=C/C(N)=C(C)\N=C(/C)N  18 ± 1  -15 ± 1
C=C[C@@]1(N)C(C)=N[C@@]1(C)N >> C=CC(N)(C(C)=N)C(C)=N  74 ± 1  -6 ± 1
C=C[C@@]1(N)C(C)=N[C@@]1(C)N >> C=CC(N)/C(C)=N\C(C)=N  76 ± 1  -7 ± 1
Cn1[c-][n+](C)cc1O >> Cc1ncc(O)n1C  55 ± 1  -34 ± 1
Cn1[c-][n+](C)cc1O >> CN1[C]N(C)C(=O)C1  63 ± 1  -13 ± 1
Cn1[c-][n+](C)cc1O >> CN1[C][NH+](C)C(=O)[CH-]1  69 ± 1  29 ± 1
Cn1[c-][n+](C)cc1O >> CN1[C][NH+](C)[C-]=C1O  84 ± 1  67 ± 1
Cn1[c-][n+](C)cc1O >> CC#[N+][CH-]/C(O)=N/C  96 ± 1  19 ± 1
OCOC(F)C=S >> F[C@@H]1OCO[C@H]1S  33 ± 1  -10 ± 1
OCOC(F)C=S >> C=O.F.O=CC=S  34 ± 1  25 ± 1
OCOC(F)C=S >> F/C=C/S.O=CO  44 ± 1  -3 ± 1
OCOC(F)C=S >> F/C=C\S.O=CO  45 ± 1  -5 ± 1
OCOC(F)C=S >> OCOC1(F)CS1  51 ± 1  -1 ± 1
OCOC(F)C=S >> C=O.OC(F)C=S  52 ± 1  15 ± 1
OCOC(F)C=S >> C=O.OS/C=C/F  64 ± 1  32 ± 1
OCOC(F)C=S >> F.OCOC=C=S  66 ± 1  24 ± 1
C=CCC(CC)C(=C)C >> C=CCC/C(C)=C/CC  38 ± 1  0 ± 1
C=CCC(CC)C(=C)C >> C=C.C=CCC=C(C)C  60 ± 1  26 ± 1
C=CCC(CC)C(=C)C >> C=CC[C@@H]1CCC[C@H]1C  107 ± 1  -14 ± 1
C=CCC(CC)C(=C)C >> C.C#CC(CC)CC=C  123 ± 1  34 ± 1
CC[SiH](CCO)N=O >> C=C.CC[SiH](O)N=O  35 ± 2  -11 ± 2
CC[SiH](CCO)N=O >> CC/[Si](CCO)=[NH+]\[O-]  42 ± 2  3 ± 2
CC[SiH](CCO)N=O >> CC[SiH]1CCON1O  48 ± 2  3 ± 2
CC[SiH](CCO)N=O >> C=C[SiH](CC)N=O.O  64 ± 2  14 ± 2
CC[SiH](CCO)N=O >> C=O.CC[SiH](C)N=O  91 ± 2  17 ± 2
C=C=C=O.N=C1NNCO1 >> C=CC(=O)NC1=NNCO1  20 ± 1  -54 ± 1